Ring closure (ring of 4), calculated barrier and reaction energy (electronic energies, gas phase; machine-learned potential)

(barrier, reaction energy; kcal/mol)
C/C=C(\C=S)C(C)(Cl)C=O | C[C@@H]1SC=C1[C@@](C)(Cl)C=O | 35.9 ± 0.7 | 0.2 ± 0.7
CC1=C(C(=O)Cl)CCO1 | CC12OCCC1=C(Cl)O2 | 52.8 ± 0.6 | 49.9 ± 0.6
C=C(N)C(=S)SC | CSC1=C(N)CS1 | 37.6 ± 0.5 | 11.2 ± 0.5
C=C(CN)C(=C)C(C)=O | CC(=O)C1=C(CN)CC1 | 38.4 ± 0.6 | 3.9 ± 0.6
C/C=C(C)/C(C)=C/N | CC1=C(C)[C@@H](N)[C@@H]1C | 35.7 ± 0.6 | 7.8 ± 0.6
C/C=C(N=O)/C(P)=C\F | C[C@@H]1C(N=O)=C(P)[C@@H]1F | 48.3 ± 2.1 | 5.8 ± 0.6
CC/C=C/C(C)=N | CCC1C=C(C)N1 | 47.6 ± 0.5 | 18.8 ± 0.5
C=NC(=C(C)C)C(C)(C)F | CC(C)(F)C1=NCC1(C)C | 35.3 ± 0.7 | -4.1 ± 0.7
O=NC1=CSC(O)C1 | O[C@@H]1CC2=NO[C@@H]2S1 | 35.1 ± 0.6 | 14.7 ± 0.6
C=C(C)C(=C)C#CC | CC#CC1=C(C)CC1 | 43.6 ± 0.3 | 5.8 ± 0.3
C=C(NC)/C(F)=C/C | CNC1=C(F)C(C)C1 | 45.5 ± 0.6 | 9.9 ± 0.6
C=C/C(CN)=C(/N)Cl | NCC1=CCC1(N)Cl | 47.3 ± 0.6 | 9.6 ± 0.6